Calculated reactions, lowest barriers found (gas phase, electronic energies; products apart; from a machine-learned potential, ±0.6 kcal/mol)

C=CCCS(=O)(Cl)=[O+]C(C)(C)C
→ C=CCCS(=O)(Cl)=[O+]CC(C)C: activation energy 24.1 kcal/mol, energy change +8.0 kcal/mol

CCN(C(N)NP)C(C)(C)Cl
→ CCN(C=N)C(C)(C)Cl.NP: activation energy 45.0 kcal/mol, energy change +10.3 kcal/mol
→ CCNC(C)(C)Cl.N/C=N/P: activation energy 53.3 kcal/mol, energy change +3.7 kcal/mol
→ C=C.CC(C)(Cl)NC(N)NP: activation energy 79.2 kcal/mol, energy change +19.3 kcal/mol
→ CC[N+](C)([C-](C)Cl)C(N)NP: activation energy 105.3 kcal/mol, energy change +62.4 kcal/mol

CCCC(=O)SC=O
→ CCCC(O)=S.[C-]#[O+]: activation energy 26.4 kcal/mol, energy change +4.2 kcal/mol
→ CCC=C=O.OC=S: activation energy 40.7 kcal/mol, energy change +32.8 kcal/mol
→ CCCC=O.O=C=S: activation energy 49.8 kcal/mol, energy change -4.2 kcal/mol
→ C=C.C=C(O)SC=O: activation energy 65.3 kcal/mol, energy change +40.9 kcal/mol
→ CC/C=C(\O)SC=O: activation energy 73.6 kcal/mol, energy change +13.8 kcal/mol
→ C[C@H]1CC(=O)S[C@H]1O: activation energy 83.2 kcal/mol, energy change -10.2 kcal/mol